Computed reactions, easiest found (gas phase, no zero-point energy; relative to separate molecules; machine-learned potential, ±0.8 kcal/mol)

reaction, reaction energy, barrier (kcal/mol)
C=CNNC=C.OC/C(O)=C\S >> C=CNN[C@H](C)[C@@](O)(C=S)CO  -24.7  17.2